Easiest reactions found, calculated (gas phase, electronic energies; products apart; closed-shell steps only; from a machine-learned potential, ±3 kJ/mol)

product, reaction energy, barrier (kJ/mol)

From C[C@H]1O[C@@](C)([SiH3])P[C@H]1C
C[C@H]1[SiH2]O[C@H](C)[C@H](C)P1	-171	234
C/C([SiH3])=P\[C@@H](C)[C@@H](C)O	31	251
C[C@H]1[OH+][C@@](C)([SiH2-])P[C@H]1C	252	256  ([1,3] hydrogen shift)
C=C([SiH3])P[C@@H](C)[C@@H](C)O	40	273
C=C[C@H](C)P[C@@](C)(O)[SiH3]	68	286
CC1=P[C@@H](C)[C@@H](C)O1.[SiH4]	68	334